Easiest reactions found, calculated (electronic energies, gas phase; relative to separate molecules; machine-learned potential, ±4 kJ/mol)

product, barrier, reaction energy (kJ/mol)

From C1=C(N2NO2)C1.CO[Si]1(C)CN1
C=CC1=NNO[Si](C)(OC)NC1	97	-718